Addition, calculated reaction energy and barrier (gas phase, no zero-point energy; relative to separate molecules; closed-shell steps only; ±0.8 kcal/mol)

reaction energy, barrier in kcal/mol
BC(=O)N=C=O.CC1CNN1 → B/C(O)=N/C(=O)[C@@H]1NN[C@H]1C: -14.6, 53.1
BC(=O)N=C=O.CC1CNN1 → B/C(O)=N/C(=O)CC1CNN1: -11.0, 56.0
C=C(C)OBC.C=NNSC → C=NN(CC(C)OBC)SC: -18.0, 68.3
BC(=O)N=C=O.CC1CNN1 → B/C(=N/C=O)OCC1CNN1: +12.8, 84.9